Easiest reactions found, calculated (gas phase, no zero-point energy; products apart; from a machine-learned potential, ±0.03 eV)

product, barrier, reaction energy (eV)

# NP1CC(=O)C1=O
N=PCC(O)=C=O	1.28	+1.07
N=PCC(=O)C=O	2.29	+0.37

# CN(P[SiH3])C(O)(CO)C(=S)Cl
C=O.CN(P[SiH3])/C(O)=C(/S)Cl	1.42	+0.90
CNP[SiH3].O=C(CO)C(=S)Cl	1.78	+0.56
CN(P[SiH3])C(=O)CO.Cl.[C-]#[S+]	1.86	+1.31
C=NP[SiH3].OC/C(O)=C(/S)Cl	2.31	+0.97
CN(P[SiH3])[C@@]1(CO)O[C@]1(S)Cl	2.38	+0.76